Computed reactions, easiest found (gas phase, no zero-point energy; closed-shell steps only; machine-learned potential, ±0.6 kcal/mol)

Cl[SiH2]Cc1ccccc1

| product | barrier (kcal/mol) | reaction energy (kcal/mol) |
|---|---|---|
| Cl[SiH]1CC12C=CCC=C2 | 67.4 | +46.6 |
| Cl[SiH2]C=C1C=CCC=C1 | 99.6 | +27.7 |
| C[SiH](Cl)c1ccccc1 | 102.4 | -9.7 |
| Cl[SiH2]CC1=C=CC=CC1 | 108.4 | +75.7 |